Loss of ethane: 6 computed examples (electronic energies, gas phase; products apart; closed-shell steps only; machine-learned potential)

reaction energy in kJ/mol
CC/C(C)=C/C(O)CC → CC.CC/C(C)=C/C=O: +39 ± 2
CCC/C(CO)=C(/C)N → C=C(CO)C(C)=N.CC: +62 ± 3
CCC[C@H](S)[C@](C)(O)CC → CC.CCCC(S)C(C)=O: +36 ± 3
CCC(N)(CCl)/N=C(\O)OC → CC.COC(=O)/N=C(/N)CCl: +11 ± 3
CCC(O)OCSC → CC.CSCOC=O: +15 ± 2
C=C(O)C(=O)CSC(O)CC → C=C(O)C(=O)CSC=O.CC: +30 ± 3